[R]C1=CC1 with acetaldehyde enolate: calculated barriers against R (electronic energies, gas phase; relative to the pair in contact; lowest routes found)

R = bromo: BrC1=CC1.C=C[O-] → C=COC/C=[C-]/Br

barrier, kcal/mol
C=C[O-].FC(F)(F)C1=CC1 → C=COC/C=[C-]/C(F)(F)F: 24.1 ± 0.7
BrC1=CC1.C=C[O-] → C=COC/C=[C-]/Br: 24.3 ± 0.5
C=C[O-].CSC1=CC1 → C=COC/C=[C-]/SC: 24.4 ± 0.6
C=C[O-].FC(F)(F)OC1=CC1 → C=COC/C=[C-]/OC(F)(F)F: 26.4 ± 0.8
C=C[O-].FC1=CC1 → C=COC/C=[C-]/F: 29.1 ± 0.5
C=C[O-].ClCC1=CC1 → C=COC/C=[C-]/CCl: 31.9 ± 0.6
C=CCC1=CC1.C=C[O-] → C=CC/[C-]=C/COC=C: 35.2 ± 0.4